Calculated barriers (electronic energies, gas phase; relative to separate molecules; closed-shell steps only)

Start: CCCC(S)S.CCOC(=N)F

| product | barrier (kJ/mol) |
|---|---|
| CCCC(S)SC(=N)OCC.F | 222 ± 4 |
| CCCC(S)SC(=N)F.CCO | 235 ± 4 |
| CCO.N=C(F)CCCC(S)S | 396 ± 4 |

* * *

Start: CN(C#CO)[SiH2]NO

| product | barrier (kJ/mol) |
|---|---|
| C[N+](=C=CO)[SiH2]N[O-] | 154 ± 9 |
| CN(C#CO)[SiH](N)O | 193 ± 2 |
| C[N+](=C=C[O-])[SiH2]NO | 231 ± 2 |

* * *

Start: CC/N=C(\C)C(C)NO

| product | barrier (kJ/mol) |
|---|---|
| CCN[C@]1(C)ON[C@H]1C | 198 ± 3 |
| CC/N=C(\C)C(C)=N.O | 248 ± 3 |
| CC/N=C(\C)O.CC=N | 285 ± 9 |
| C.C=NC(=C)C(C)NO | 343 ± 3 |

* * *

Start: C[C@H]1[C@@]2(C=O)CC[C@@]12S

| product | barrier (kJ/mol) |
|---|---|
| CC1C(=S)CC/C1=C/O | 56 ± 3 |
| CC1C(=S)CC/C1=C\O | 122 ± 3 |
| CC1=C(S)CC/C1=C/O | 177 ± 9 |
| CC1C(S)=CC/C1=C\O | 186 ± 3 |
| CCC1(C=O)CCC1=S | 248 ± 3 |
| C=CC1(S)CC/C1=C\O | 257 ± 3 |